Reactions found by calculation (electronic energies, gas phase; products apart; ±0.8 kcal/mol)

CS(=O)(=O)CC(=O)[CH:1]([OH:2])[N:3](C)C>>CS(=O)(=O)CC(=O)[CH:1]=[O:2].C[NH:3]C
broken C1–N3, O2–H4; formed N3–H4
Ea = 43 kcal/mol; ΔE = 22 kcal/mol

CN(C)C(O)C(=O)CS(=O)([CH3:1])=[O:2]>>CN(C)C(O)C(=O)CS(=O)(=[CH2:1])[OH:2]
broken C1–H3; formed O2–H3
Ea = 64 kcal/mol; ΔE = 45 kcal/mol

CS(=O)(=O)CC([CH:1](O)[N:3](C)[CH3:4])=[O:2]>>CS(=O)(=O)C/C(=[CH:1]/O)[OH:2].C[N:3]=[CH2:4]
broken C1–N3, C4–H5; formed O2–H5
Ea = 64 kcal/mol; ΔE = 24 kcal/mol

CN(C)C(O)C(=O)[CH2:1]S(C)(=O)=[O:2]>>CN(C)C(O)C(=O)[CH:1]=S(C)(=O)[OH:2]
broken C1–H3; formed O2–H3
Ea = 65 kcal/mol; ΔE = 31 kcal/mol